Calculated reactions (electronic energies, gas phase; closed-shell steps only; from a machine-learned potential, ±0.02 eV)

CC(/C(C)=[CH:2]\[BH2:1])=[CH2:3]>>CC1=C(C)[CH2:3][BH:1][CH2:2]1
broken B1–H4; formed B1–C3, C2–H4
barrier 0.33 eV

C/C(=C/[BH2:1])[C:2](C)=[CH2:3]>>CC1=C[BH:1][CH2:3][CH:2]1C
broken B1–H4; formed B1–C3, C2–H4
barrier 1.13 eV

* * *

CC(O)/C(=[C:1](/C)F)[OH:2]>>C[C@H](O)C([C@@H:1](C)F)=[O:2]
broken O2–H3; formed C1–H3
barrier 2.79 eV

C/C(F)=C(\O)[CH:1]([CH3:2])[OH:3]>>C/C(F)=C(\O)[CH:1]=[CH2:2].[OH2:3]
broken C1–O3, C2–H4; formed O3–H4
barrier 3.02 eV

C/[C:1](F)=C(\O)[CH:2](C)[OH:3]>>C[C:1](F)(/C(O)=[CH:2]/C)[OH:3]
broken C2–O3; formed C1–O3
barrier 3.06 eV

CC(/[C:2](O)=[C:1](/C)F)[OH:3]>>C[C@H]1[C@@:2](O)([C@@H:1](C)F)[O:3]1
broken O3–H4; formed C1–H4, C2–O3
barrier 3.15 eV

CC(O)/C(O)=[C:2](/[CH3:1])[F:3]>>CC(O)C(O)=[C:2]=[CH2:1].[FH:3]
broken C1–H4, C2–F3; formed F3–H4
barrier 3.47 eV

C[CH:2](/C(O)=C(\F)[CH3:1])[OH:3]>>C/[CH:2]=C(\O)C(F)=[CH2:1].[OH2:3]
broken C1–H4, C2–O3; formed O3–H4
barrier 3.56 eV